Substituent effects on [R]c1ccc(C#N)[nH]1 ([1,5] hydrogen shift), calculated (electronic energies, gas phase; lowest routes found; from a machine-learned potential, ±0.03 eV)

R = aminomethyl: N#Cc1ccc(CN)[nH]1 → N#CC1=NC(CN)C=C1

R,barrier relative to R = H / eV,reaction energy / eV
H,0.00,+0.80
fluoro,+0.11,+0.83
chloromethyl,+0.08,+0.82
tert-butyl,-0.04,+0.82
aminomethyl,+0.06,+0.88
(R = H: 2.20 eV)